Calculated reactions and barriers (gas phase, electronic energies; ±2 kJ/mol)

reactant: S=C=C=[C:3]=C[CH2:2][BH2:1]
product: S=C=C=[C:3](C=[CH2:2])[BH2:1]
bonds: broken B1–C2; formed B1–C3
barrier: 33 kJ/mol
reaction energy: -28 kJ/mol

reactant: S=[C:3]=C=C=[CH:2]C[BH2:1]
product: S=[CH:3]C#C[CH:2]1C[BH:1]1
bonds: broken B1–H4; formed B1–C2, C3–H4
barrier: 220 kJ/mol
reaction energy: 28 kJ/mol

reactant: B[CH2:1]C=C=C=[C:2]=S
product: B/[CH:1]=C/C#C[CH:2]=S
bonds: broken C1–H3; formed C2–H3
barrier: 255 kJ/mol
reaction energy: -26 kJ/mol